Calculated reactions, lowest barriers found (gas phase, no zero-point energy; closed-shell steps only; ±2 kJ/mol)

product, barrier, reaction energy (kJ/mol)

# N=C1N=C1C(=O)F
N#C/N=C/C(=O)F	235	-153